Easiest reactions found, calculated (gas phase, electronic energies; reactants and products apart; closed-shell steps only)

product, barrier, reaction energy (kcal/mol)

**CC[C@@H](C)O[C@@H](C)S**
CC=S.CCC(C)O	38 ± 1	17 ± 1
C/C=C\C.CC(O)S	69 ± 1	18 ± 1
C=CS.CCC(C)O	71 ± 1	20 ± 1
CC=O.CCC(C)S	75 ± 1	9 ± 1


**OC1(C2CCC2)CC1**
C=C.C=CC1(O)CC1	67 ± 2	22 ± 1
CCC(=O)C1CCC1	68 ± 1	-23 ± 1
CCC(O)=C1CCC1	71 ± 2	-11 ± 1
C1=C(C2CCC2)C1.O	83 ± 1	37 ± 1
C1CC(=C2CC2)C1.O	83 ± 1	24 ± 1
CC1CCOC12CC2	91 ± 2	-12 ± 1
C1CCC1.O=C1CC1	99 ± 1	30 ± 1


**O=C[C@@H]1CN2C[C@@H]12**
C1=NC1.C=CC=O	59 ± 2	22 ± 1
O/C=C1\CN2CC12	71 ± 1	9 ± 1


**NC(Cl)C(=O)O.NC1=C(F)SC1**
N[C@@H](Cl)C(=O)O[C@@]1(N)CS[C@@H]1F	15 ± 1	-23 ± 1
N=C1CS[C@@]1(F)C(O)(O)[C@@H](N)Cl	42 ± 1	-14 ± 1
N/C(Cl)=C(/O)O[C@@]1(F)SC[C@@H]1N	46 ± 1	2 ± 1